C=C(C)CC(=O)SC with 11 partners: lowest computed barriers found (gas phase, electronic energies; reactants and products apart; closed-shell steps only; ±3 kJ/mol)

phenol: CSC(=O)CC(C)COc1ccccc1, barrier 237 kJ/mol, ΔE -60 kJ/mol
imidazole: C=C(C)C[C@@]1(SC)O[C@H]2C=N[C@@H]1N2, barrier 166 kJ/mol, ΔE 100 kJ/mol
1-methoxybutadiene: CO[C@@H]1C=CCC[C@]1(C)CC(=O)SC, barrier 106 kJ/mol, ΔE -163 kJ/mol
ammonia: C=C(C)CC(N)=O.CS, barrier 156 kJ/mol, ΔE -11 kJ/mol
silane: C=C(C)CC(O[SiH3])SC, barrier 169 kJ/mol, ΔE -119 kJ/mol
hydrogen bromide: C=C(C)CC(O)(Br)SC, barrier 74 kJ/mol, ΔE 3 kJ/mol
hydrazine: C=C(C)CC(O)(NN)SC, barrier 144 kJ/mol, ΔE -20 kJ/mol
formonitrile oxide: C=C(C)CC1(SC)OC=NO1, barrier 93 kJ/mol, ΔE -107 kJ/mol
phosphaethene: C=C(CPC)CC(=O)SC, barrier 62 kJ/mol, ΔE -120 kJ/mol
hydrazoic acid: CSC(=O)CC(C)(C)N=[N+]=[N-], barrier 97 kJ/mol, ΔE -87 kJ/mol
cyclopentadiene: CSC(=O)C[C@@]1(C)C[C@@H]2C=C[C@H]1C2, barrier 94 kJ/mol, ΔE -106 kJ/mol